Computed reactions, easiest found (electronic energies, gas phase; reactants and products apart; from a machine-learned potential, ±0.7 kcal/mol)

C[C@H]1C[C@](C)(F)ON=N1
→ C=CC.CC(=O)F.N#N: Ea = 15.9 kcal/mol, energy change -50.8 kcal/mol

N#CC(=S)CF.O=CC(O)CF
→ N#CC(S)(CF)O/C=C(\O)CF: Ea = 27.3 kcal/mol, energy change -6.3 kcal/mol  (addition)
→ O[C@H](CF)[C@@H]1N=C=C(CF)SO1: Ea = 29.1 kcal/mol, energy change 24.1 kcal/mol  ([4+2] cycloaddition)
→ N=C(O/C=C(\O)CF)C(=S)CF: Ea = 32.4 kcal/mol, energy change -5.8 kcal/mol  (addition)
→ O[C@H](CF)[C@H]1N=C=C(CF)SO1: Ea = 32.6 kcal/mol, energy change 27.5 kcal/mol  ([4+2] cycloaddition)
→ N#C[C@H](CF)SO[C@@H](C=O)CF: Ea = 45.6 kcal/mol, energy change -5.0 kcal/mol  (addition)
→ N=C=C(CF)SOC(C=O)CF: Ea = 47.3 kcal/mol, energy change 13.2 kcal/mol  (addition)
→ N=C=C(CF)SC(=O)C(O)CF: Ea = 52.0 kcal/mol, energy change -13.5 kcal/mol  (addition)

C=CCSC(C)NC
→ C=CC.CNC(C)=S: Ea = 39.9 kcal/mol, energy change -2.6 kcal/mol  (loss of propene)
→ C=CC[NH+](C)C(C)[S-]: Ea = 41.8 kcal/mol, energy change 19.9 kcal/mol  ([3,3] sigmatropic shift)
→ C/C=N\C.C=CCS: Ea = 43.9 kcal/mol, energy change 18.1 kcal/mol
→ CC1SCCCN1C: Ea = 55.2 kcal/mol, energy change -18.5 kcal/mol
→ CC1NCCCCS1: Ea = 89.8 kcal/mol, energy change -20.0 kcal/mol
→ CN[C@H]1C[C@@H](C)CS1: Ea = 92.6 kcal/mol, energy change -23.1 kcal/mol
→ CNC1CCCCS1: Ea = 103.5 kcal/mol, energy change -20.5 kcal/mol

C=C=C(SC=O)/C(C)=N/O
→ C/C(C#CCOC=S)=N\O: Ea = 43.1 kcal/mol, energy change 13.5 kcal/mol  ([3,3] sigmatropic shift)
→ CC#C/C(C)=N/O.O=C=S: Ea = 44.6 kcal/mol, energy change -13.8 kcal/mol
→ C#C/C(SC=O)=C(/C)NO: Ea = 50.1 kcal/mol, energy change 12.3 kcal/mol  ([1,5] hydrogen shift)
→ C=C=C1SC(O)N(O)C1=C: Ea = 52.6 kcal/mol, energy change 9.3 kcal/mol
→ C=C1OC2SC1=C(C)N2O: Ea = 54.4 kcal/mol, energy change 46.6 kcal/mol
→ C=C=C=C(C)NO.O=C=S: Ea = 57.9 kcal/mol, energy change 9.7 kcal/mol